Calculated relative energies of isomers, eV (gas phase, no zero-point energy; best shapes found; ±0.04 eV)

isomer,energy
CSCC(=O)OC(=O)CC(N)=O,0.00
CSCC(=O)OC(=O)/C=C(\N)O,0.40
CSCC(=O)OC(=O)CC(=N)O,0.55